Substituent effects on [R]c1ccccn1 with methanethiol (addition), computed (gas phase, no zero-point energy; relative to separate molecules; lowest routes found; from a machine-learned potential, ±0.7 kcal/mol)

R = hydroxy: CS.Oc1ccccn1 → CSC1C=CCN=C1O

| R | barrier (kcal/mol) | reaction energy (kcal/mol) |
|---|---|---|
| methoxycarbonyl | 44.6 | 10.8 |
| chloromethyl | 45.5 | 6.8 |
| hydroxy | 48.0 | 7.3 |
| chloro | 46.8 | 8.5 |
| dihydroxyboryl | 45.3 | 11.9 |